Partners for CS(=O)C=C=O: lowest computed barriers found (gas phase, no zero-point energy; relative to separate molecules; ±3 kJ/mol)

- hydrogen bromide → C[S+](O)/C=C(/[O-])Br (barrier -18 kJ/mol, reaction energy -59 kJ/mol)
- hydrogen chloride → C[S+](O)/C=C(/[O-])Cl (barrier -8 kJ/mol, reaction energy -49 kJ/mol)
- nitrone → CN1CO/C(=C\S(C)=O)O1 (barrier 9 kJ/mol, reaction energy -92 kJ/mol)
- phosphaethene → C[S+]1C=C([O-])CPO1 (barrier 51 kJ/mol, reaction energy -158 kJ/mol)
- silane → C[S+](/C=C/[O-])O[SiH3] (barrier 75 kJ/mol, reaction energy -148 kJ/mol)
- methanethiol → CS/C(O)=C\S(C)=O (barrier 106 kJ/mol, reaction energy -64 kJ/mol)
- furan → C[S+](O)/C=C(/[O-])c1ccco1 (barrier 110 kJ/mol, reaction energy -55 kJ/mol)
- 1,3-butadiene → C=CC1CC([O-])=C[S+](C)O1 (barrier 126 kJ/mol, reaction energy -49 kJ/mol)
- methyl vinyl ether → COC(C)O[S+](C)C#C[O-] (barrier 146 kJ/mol, reaction energy -10 kJ/mol)
- phenol → C[S+]1C=C([O-])C2C=CC(O)=CC2O1 (barrier 163 kJ/mol, reaction energy 78 kJ/mol)